Easiest reactions found, calculated (gas phase, electronic energies; products apart; from a machine-learned potential)

reaction, barrier, reaction energy (kJ/mol)
CC#CC(SC)SCC >> C=S.CC=C=CSCC  179 ± 3  107 ± 3
CC#CC(SC)SCC >> CC=C=CSC.CC=S  185 ± 3  84 ± 3
CC#CC(SC)SCC >> CCSC=C=C(C)SC  238 ± 3  -24 ± 3
CC#CC(SC)SCC >> CCSC(C)=C=CSC  239 ± 9  -22 ± 3
Cn1[nH]cc(O)c1=O >> C[N+]1=NCC(O)=C1[O-]  198 ± 2  119 ± 2
Cn1[nH]cc(O)c1=O >> C[NH+]1N=CC(O)=C1[O-]  222 ± 2  103 ± 2
Cn1[nH]cc(O)c1=O >> C=NC(=O)/C(O)=C\N  342 ± 2  -3 ± 2